Loss of nitrogen, calculated (electronic energies, gas phase; products apart; machine-learned potential, ±0.6 kcal/mol)

(reaction energy; kcal/mol)
C[N]([N+]#N)[Al-]([Cl])([Cl])[Cl]>>C=[NH+][Al-]([Cl])([Cl])[Cl].N#N  -56.7
C[BH-](C)N(C)[N+]#N>>CNB(C)C.N#N  -99.2
CC[C@@H](N=N)[C@](C)(S)CS>>CCCC(C)(S)CS.N#N  -54.5
CCC1N=NCC1=S>>C=C1SC1CC.N#N  -28.3
N=NC1CSCC(=S)S1>>N#N.S=C1CSC[CH-][SH+]1  +5.9